Loss of hydrogen bromide: 12 computed examples (gas phase, electronic energies; products apart; closed-shell steps only; machine-learned potential)

barrier, reaction energy in kcal/mol
- CCC(F)(F)C1=CCOC1Br → Br.CCC(F)(F)c1ccoc1: 24.9 ± 0.8, 2.4 ± 0.8
- CC(Br)(OPS)C(F)=C(O)O → Br.C/C(OPS)=C(\F)C(=O)O: 11.5 ± 0.8, -4.3 ± 0.8
- C[C@](O)(Br)[C@@]1(Cl)CC1=S → Br.CC(=O)C1(Cl)CC1=S: 27.0 ± 0.7, 8.1 ± 0.7
- C=CC(Br)S/C=C\S → Br.C=C=CS/C=C\S: 49.1 ± 0.6, 30.6 ± 0.6
- C[C@]1(N)N(O)[C@@]1(Cl)Br → Br.CC(=N)/C(Cl)=N/O: 11.4 ± 0.6, -15.3 ± 0.6
- CC(Br)C1COC1 → Br.C=CC1COC1: 55.0 ± 0.5, 23.9 ± 0.5
- CC(C)(CS)OCBr → Br.CC1(C)CSCO1: 36.4 ± 0.6, 1.5 ± 0.6
- BCCCC(Br)=C=C → BCCC=C=C=C.Br: 54.9 ± 2.1, 27.5 ± 0.6
- CC(C)C(C)(C)C(Br)C=S → Br.CC(C)C(C)(C)C=C=S: 61.5 ± 0.8, 18.8 ± 0.7
- C[C@](O)(Br)[C@@]1(Cl)CC1=S → Br.C=C(O)C1(Cl)CC1=S: 37.9 ± 0.6, 21.4 ± 0.7
- CC(Br)C1COC1 → Br.CC=C1COC1: 56.7 ± 0.5, 23.6 ± 0.5
- C=CO[C@](C)(Br)[C@@H](NN)OC → Br.C=COC(=C)C(NN)OC: 39.5 ± 0.8, 20.9 ± 0.8